Calculated reaction energies (gas phase, no zero-point energy; relative to separate molecules; products apart, ions in contact; closed-shell steps only; from a machine-learned potential)

reactant: CONPC#[CH:1].OCCN(O)[SH:2]
product: CO[NH+]=[PH]=C=[CH2:1].OCCN(O)[S-:2]
bonds: broken S2–H3; formed C1–H3
reaction energy: 28.2 ± 2.2 kcal/mol

reactant: CC(Br)O[CH:3]=[NH:4].SNO[CH:2]=[O:1]
product: C[C@H](Br)O[C@@H:3]([O:1][C:2]ONS)[NH2:4]
bonds: broken C2–H5; formed O1–C3, H5–N4
reaction energy: 35.0 ± 0.8 kcal/mol

reactant: O/C(=C(/C=[CH2:1])C(O)C1CC1)[CH3:2]
product: OC(/C(=C\[CH3:1])C(O)C1CC1)=[CH2:2]
bonds: broken C2–H3; formed C1–H3
reaction energy: 6.6 ± 0.4 kcal/mol

reactant: C=C/C(=C(\C)O)[CH:1]([OH:2])[CH:3]1C[CH2:4]1
product: C=C/C(=C(\C)O)[C:1](=[O:2])[CH2:3]C[CH3:4]
bonds: broken C1–H5, O2–H6, C3–C4; formed C3–H5, C4–H6
reaction energy: -27.7 ± 0.4 kcal/mol

reactant: OC(/C(C=[CH2:1])=[C:2](\O)[CH3:3])C1CC1
product: O[C@@H](C1=C[CH2:1][CH2:3][C@@H:2]1O)C1CC1
bonds: broken C3–H4; formed C1–C3, C2–H4
reaction energy: -8.1 ± 0.4 kcal/mol

reactant: OC(/C(C=[CH2:1])=C(/[CH3:2])[OH:3])C1CC1
product: OC(C1=C[CH2:1][CH2:2]C1=[O:3])C1CC1.[H:4][H:5]
bonds: broken C2–H4, O3–H5; formed C1–C2, H4–H5
reaction energy: 6.9 ± 0.5 kcal/mol

reactant: C=C/C(C(O)C1CC1)=[C:1](\[CH3:2])[OH:3]
product: C=CC(C(O)C1CC1)=[C:1]=[O:3].[CH4:2]
bonds: broken C1–C2, O3–H4; formed C2–H4
reaction energy: 19.8 ± 0.5 kcal/mol